Partners for C=CCC(C)=N: lowest calculated barriers found (gas phase, electronic energies; relative to separate molecules; closed-shell steps only; ±0.6 kcal/mol)

barrier and reaction energy in kcal/mol
trimethylamine → CC(=N)CC(C)CN(C)C   92.2   -24.8
hydrogen bromide → CC(=N)CC(C)Br   32.3   -22.6
methanethiol → C=CCC(C)(N)SC   30.6   -16.6
ozone → CC(=N)CC1COOO1   3.8   -56.9
hydrogen fluoride → C=CCC(C)(N)F   26.6   -17.1
nitrone → CC(=N)CC1CCN(C)O1   11.6   -33.8